Lowest calculated barriers found (electronic energies, gas phase; products apart; closed-shell steps only; machine-learned potential)

**CCCCC(C)COCC**

| product | barrier (kcal/mol) | reaction energy (kcal/mol) | kind |
|---|---|---|---|
| C=CCCCC.CCOC | 91.2 ± 2.0 | 26.9 ± 0.4 |  |

---

**CCCC1=CCC1CCl**

| product | barrier (kcal/mol) | reaction energy (kcal/mol) | kind |
|---|---|---|---|
| C=C/C(=C/CCl)CCC | 37.5 ± 0.6 | -7.0 ± 0.6 | ring opening |
| C=C/C(=C\CCl)CCC | 37.9 ± 0.7 | -6.0 ± 0.6 | ring opening |
| C=C.C=C1CCC1CCl | 60.9 ± 0.7 | 26.4 ± 0.6 | loss of ethylene |
| C=C1CC=C1CCC.Cl | 61.7 ± 0.6 | 17.7 ± 0.6 | loss of hydrogen chloride |
| CCC=C=CCCCCl | 102.3 ± 0.6 | 6.0 ± 0.6 |  |